Computed reactions, easiest found (gas phase, no zero-point energy; products in contact; machine-learned potential)

{"reactant": "C=C/C=C(\\[O-])CC(C)(C)C", "reactions_ev": [{"product": "C=[C-]/C=C(\\O)CC(C)(C)C", "barrier": 1.85, "reaction_energy": 1.82, "error": 0.02, "type": "[1,4] hydrogen shift"}, {"product": "CC(C)(C)CC1=C[CH-]CO1", "barrier": 2.21, "reaction_energy": 1.93, "error": 0.09, "type": "ring closure (ring of 5)"}, {"product": "C=C[CH-]/C(O)=C/C(C)(C)C", "barrier": 2.27, "reaction_energy": 1.28, "error": 0.02, "type": "[1,3] hydrogen shift"}, {"product": "C=C(C)C.C=C[CH-]C(=C)O", "barrier": 2.6, "reaction_energy": 2.0, "error": 0.02}, {"product": "[CH-]=C(CC(C)(C)C)OC=C", "barrier": 3.49, "reaction_energy": 2.53, "error": 0.02, "type": "[1,3] shift of a group"}, {"product": "C=C[CH-]C(=C)OC(C)(C)C", "barrier": 3.81, "reaction_energy": 1.71, "error": 0.09, "type": "[1,3] shift of a group"}, {"product": "C=C/C=C(/C[C-](C)C)OC", "barrier": 4.26, "reaction_energy": 3.06, "error": 0.09, "type": "[1,4] shift of a group"}]}

{"reactant": "C=C([O-])CCc1ccccc1", "reactions_ev": [{"product": "C=C(O)C[CH-]c1ccccc1", "barrier": 0.94, "reaction_energy": 0.81, "error": 0.02, "type": "[1,4] hydrogen shift"}, {"product": "C=C(O)[CH-]Cc1ccccc1", "barrier": 2.21, "reaction_energy": 1.32, "error": 0.02, "type": "[1,3] hydrogen shift"}, {"product": "[CH-]=C(O)CCc1ccccc1", "barrier": 2.78, "reaction_energy": 1.87, "error": 0.02, "type": "[1,3] hydrogen shift"}, {"product": "C=C1CCO1.[c-]1ccccc1", "barrier": 3.38, "reaction_energy": 3.23, "error": 0.02}]}

{"reactant": "C/C([O-])=C/CCO", "reactions_ev": [{"product": "C/C(O)=C/[CH-]CO", "barrier": 1.85, "reaction_energy": 1.6, "error": 0.01, "type": "[1,4] hydrogen shift"}, {"product": "CC1(O)[CH-]CCO1", "barrier": 2.06, "reaction_energy": 1.67, "error": 0.02}, {"product": "[CH2-]/C(O)=C/CCO", "barrier": 2.35, "reaction_energy": 1.61, "error": 0.01, "type": "[1,3] hydrogen shift"}]}

{"reactant": "C=C([O-])COC(F)(F)F", "reactions_ev": [{"product": "C=C1CO1.[O-]C(F)(F)F", "barrier": 0.75, "reaction_energy": 0.41, "error": 0.03}, {"product": "O=C1CC1.[O-]C(F)(F)F", "barrier": 1.1, "reaction_energy": -0.09, "error": 0.03}, {"product": "C=C(O)[CH-]OC(F)(F)F", "barrier": 1.98, "reaction_energy": 1.19, "error": 0.03, "type": "[1,3] hydrogen shift"}, {"product": "C=C1COC(F)(F)O1.[F-]", "barrier": 2.59, "reaction_energy": 1.28, "error": 0.03, "type": "loss of fluoride"}, {"product": "[CH-]=C(O)COC(F)(F)F", "barrier": 2.71, "reaction_energy": 1.76, "error": 0.03, "type": "[1,3] hydrogen shift"}, {"product": "C=C([O-])OCC(F)(F)F", "barrier": 3.88, "reaction_energy": -0.19, "error": 0.03}]}

{"reactant": "C=C([O-])CCN", "reactions_ev": [{"product": "C=C(O)[CH-]CN", "barrier": 2.16, "reaction_energy": 1.3, "error": 0.02, "type": "[1,3] hydrogen shift"}, {"product": "[CH-]=C(O)CCN", "barrier": 2.67, "reaction_energy": 1.8, "error": 0.02, "type": "[1,3] hydrogen shift"}]}

{"reactant": "C/C([O-])=C/CC#N", "reactions_ev": [{"product": "C/C(O)=C/[CH-]C#N", "barrier": 0.92, "reaction_energy": 0.64, "error": 0.02, "type": "[1,4] hydrogen shift"}, {"product": "C=CC(C)=O.[C-]#N", "barrier": 1.13, "reaction_energy": 0.57, "error": 0.02, "type": "dissociation"}, {"product": "[CH2-]/C(O)=C/CC#N", "barrier": 2.25, "reaction_energy": 1.46, "error": 0.02, "type": "[1,3] hydrogen shift"}, {"product": "CC1=CCO1.[C-]#N", "barrier": 2.41, "reaction_energy": 1.95, "error": 0.02, "type": "loss of cyanide"}, {"product": "C=C([O-])C1CC1=N", "barrier": 3.12, "reaction_energy": 1.93, "error": 0.02}]}